Easiest reactions found, calculated (gas phase, no zero-point energy; products apart; machine-learned potential, ±0.5 kcal/mol)

# C=C=C(C)C(N)=S

| product | barrier (kcal/mol) | reaction energy (kcal/mol) |
|---|---|---|
| C=C1SC(N)=C1C | 27.5 | 3.0 |
| C=C=C(C)C(=N)S | 40.0 | 11.7 |
| C#C/C(C)=C(/N)S | 42.7 | 16.9 |
| CC#CC.N=C=S | 54.5 | 17.1 |